Easiest reactions found, calculated (electronic energies, gas phase; products apart; ±0.6 kcal/mol)

{"reactant": "C=C/C(F)=N\\C(O)O", "reactions_kcal_mol": [{"product": "O/C=N/C(F)=C\\CO", "barrier": 41.9, "reaction_energy": 2.3, "type": "[1,5] shift of a group"}, {"product": "C[C@@H]1O[C@@H](O)N=C1F", "barrier": 63.6, "reaction_energy": -10.2}, {"product": "C=C=C(F)/N=C/O.O", "barrier": 66.6, "reaction_energy": 32.0, "type": "loss of water"}]}